Lowest calculated barriers found (electronic energies, gas phase; products apart)

reaction, reaction energy, barrier (kcal/mol)
COC1=C(F)SS[C@H](C)[C@@H]1N >> CC=S.CO/C(=C\N)C(F)=S  23.1 ± 0.8  31.5 ± 0.8
COC1=C(F)SS[C@H](C)[C@@H]1N >> CO[C@H](C(F)=S)[C@@H](N)C(C)=S  8.7 ± 0.8  60.9 ± 0.8
COC1=C(F)SS[C@H](C)[C@@H]1N >> C/C=C(N)\C(OC)=C(\F)SS  13.7 ± 0.8  65.0 ± 2.1
COC1=C(F)SS[C@H](C)[C@@H]1N >> CO[C@]12N[C@H]1[C@@H](C)SS[C@@H]2F  7.7 ± 0.8  74.7 ± 0.8
COC1=C(F)SS[C@H](C)[C@@H]1N >> CO[C@@](C)(C(F)=S)[C@@H](N)C=S  13.9 ± 0.8  83.3 ± 0.9
C=C=C1OCCC(Cl)O1 >> C=C=C1OC=CCO1.Cl  19.3 ± 0.6  46.1 ± 0.6
C=C=C1OCCC(Cl)O1 >> C=CC(=O)OC(Cl)C=C  -31.9 ± 0.6  55.8 ± 0.6
C=C=C1OCCC(Cl)O1 >> C=CC(=O)OC/C=C/Cl  -31.8 ± 0.6  55.9 ± 0.6
C=C=C1OCCC(Cl)O1 >> C=C=C(O)OC(Cl)C=C  11.6 ± 0.6  77.8 ± 0.6
C=C=C1OCCC(Cl)O1 >> C=C=C1OCC(CCl)O1  0.8 ± 0.6  83.8 ± 0.6